Loss of formaldehyde: 12 computed examples (gas phase, electronic energies; products apart; closed-shell steps only; ±0.6 kcal/mol)

reaction energy, barrier in kcal/mol
N=CCPCO>>C=O.N=CCP  19.2  56.3
CC=C=C(N)C(CO)SC>>C/C=C\C(N)=C\SC.C=O  2.6  28.0
CN1C(=S)P1CCO>>C=O.CN1C(=S)P1C  19.8  91.9
C/N=C(\C)N(OC)C(C)=O>>C/N=C(C)/N=C(/C)O.C=O  -24.8  54.3
CSC(C#CC=O)CO>>C=O.CSC=C=CC=O  13.6  49.7
C=C[C@@]1(OC)C(=N)[C@@H]1Cl>>C/C=C1\C(=N)C1Cl.C=O  12.5  56.1
CCC(C)(C=O)PN(C)O>>C/C=C(\C)PN(C)O.C=O  33.0  76.6
CNN=C=C(Cl)OC>>C=O.CNNC#CCl  29.8  63.4
CC(=C=CCl)CO>>C=O.CC#CCCl  18.8  44.5
C/N=C\C(C)(/N=C/N)OC>>C/N=C\C(C)=N/CN.C=O  20.6  57.1
OCN/C(O)=C(\[SiH3])NO>>C=O.N/C(O)=C(\[SiH3])NO  24.8  55.0
CCC1=C(COC)S1>>C=C1SC1CC.C=O  -10.6  41.8